Easiest reactions found, calculated (gas phase, electronic energies; products in contact; closed-shell steps only; from a machine-learned potential)

From O=C([O-])COC(F)(F)F
  O=C1CO1.[O-]C(F)(F)F   ΔE = +87 ± 3 kJ/mol; activation energy 103 ± 3 kJ/mol
  [O-]/C(O)=C\OC(F)(F)F   ΔE = +102 ± 3 kJ/mol; activation energy 212 ± 3 kJ/mol  ([1,3] hydrogen shift)
  F.[O-]C1=COC(F)(F)O1   ΔE = +36 ± 3 kJ/mol; activation energy 273 ± 3 kJ/mol  (loss of hydrogen fluoride)
  O=C(F)COC([O-])(F)F   ΔE = -11 ± 3 kJ/mol; activation energy 273 ± 3 kJ/mol
  O=C1COC(F)(F)O1.[F-]   ΔE = +173 ± 3 kJ/mol; activation energy 278 ± 3 kJ/mol  (loss of fluoride)

* * *

From O=C([O-])CS
  O=C(O)C[S-]   ΔE = -20 ± 1 kJ/mol; activation energy 7 ± 1 kJ/mol  ([1,4] hydrogen shift)
  [O-]/C(O)=C\S   ΔE = +93 ± 1 kJ/mol; activation energy 215 ± 1 kJ/mol  ([1,3] hydrogen shift)
  C=C([O-])OS   ΔE = +197 ± 1 kJ/mol; activation energy 293 ± 2 kJ/mol  ([1,3] shift of a group)

* * *

From O=C([O-])CC1CCC1
  [O-]/C(O)=C\C1CCC1   ΔE = +90 ± 1 kJ/mol; activation energy 224 ± 1 kJ/mol  ([1,3] hydrogen shift)
  [CH2-]CC1COC(=O)C1   ΔE = +184 ± 2 kJ/mol; activation energy 231 ± 2 kJ/mol  ([1,6] shift of a group)
  C=CCCCC(=O)[O-]   ΔE = -20 ± 1 kJ/mol; activation energy 261 ± 2 kJ/mol
  C1=CCC1.C=C([O-])O   ΔE = +213 ± 1 kJ/mol; activation energy 274 ± 1 kJ/mol
  O=C1C[CH-]CCCO1   ΔE = +200 ± 1 kJ/mol; activation energy 321 ± 2 kJ/mol  ([1,4] shift of a group)

* * *

From Cc1ccc(CC(=O)[O-])cc1
  C=C([O-])Oc1ccc(C)cc1   ΔE = +131 ± 2 kJ/mol; activation energy 273 ± 2 kJ/mol  ([1,3] shift of a group)
  Cc1[c-]cc(CC(=O)O)cc1   ΔE = +198 ± 2 kJ/mol; activation energy 345 ± 2 kJ/mol  (hydrogen shift)
  CC1=C[C@@H]2OC([O-])=C[C@@H]2C=C1   ΔE = +210 ± 2 kJ/mol; activation energy 398 ± 2 kJ/mol

* * *

From O=C([O-])CCO
  [O-]/C(O)=C/CO   ΔE = +114 ± 1 kJ/mol; activation energy 223 ± 1 kJ/mol
  [O-]/C(O)=C\CO   ΔE = +110 ± 1 kJ/mol; activation energy 235 ± 1 kJ/mol  ([1,3] hydrogen shift)
  O=C1CCO1.[OH-]   ΔE = +222 ± 1 kJ/mol; activation energy 237 ± 1 kJ/mol  (loss of hydroxide)
  C=C.O=C([O-])O   ΔE = +93 ± 1 kJ/mol; activation energy 252 ± 1 kJ/mol  (loss of ethylene)
  C=CC(=O)[O-].O   ΔE = +26 ± 1 kJ/mol; activation energy 309 ± 1 kJ/mol  (loss of water)
  [O-][C@@]1(O)C[C@H]1O   ΔE = +233 ± 1 kJ/mol; activation energy 311 ± 1 kJ/mol
  C=O.CC(=O)[O-]   ΔE = +82 ± 1 kJ/mol; activation energy 320 ± 1 kJ/mol  (loss of formaldehyde)
  O=C(O)CC[O-]   ΔE = +142 ± 1 kJ/mol; activation energy 368 ± 1 kJ/mol

* * *

From O=C([O-])CC(F)(F)F
  [O-]/C(O)=C\C(F)(F)F   ΔE = +67 ± 2 kJ/mol; activation energy 193 ± 2 kJ/mol  ([1,3] hydrogen shift)
  C=C(F)F.O=C([O-])F   ΔE = +69 ± 2 kJ/mol; activation energy 207 ± 2 kJ/mol
  F.O=C([O-])C=C(F)F   ΔE = +37 ± 2 kJ/mol; activation energy 278 ± 2 kJ/mol  (loss of hydrogen fluoride)
  F.[O-]C1=CC(F)(F)O1   ΔE = +90 ± 2 kJ/mol; activation energy 322 ± 2 kJ/mol  (loss of hydrogen fluoride)